Isomers, calculated energies in kcal/mol (electronic energies, gas phase; best shapes found)

| isomer | energy |
|---|---|
| N=C1SC1=O | 0.0 |
| O=C1C2SN12 | 35.4 ± 0.4 |
| O=C=C1NS1 | 36.1 ± 0.4 |
| N#S#CC=O | 88.5 ± 2.0 |

| isomer | energy |
|---|---|
| CCN(O)C(=O)C(C)(C)O | 0.0 |
| CC[NH+]([O-])C(=O)C(C)(C)O | 21.9 ± 0.7 |
| CCN(O)C1(O)OC1(C)C | 24.8 ± 0.7 |

| isomer | energy |
|---|---|
| CCC(N)N/N=C\C=O | 0.0 |
| CC[C@H]1NN[C@@H](C=O)N1 | 0.7 ± 0.6 |
| CCC(N)N/N=C/C=O | 1.1 ± 0.6 |
| CC/C=N/NC(N)C=O | 4.8 ± 0.6 |
| CC/C=N\NC(N)C=O | 5.4 ± 0.6 |
| CC/C=N\C(C=O)NN | 13.7 ± 0.6 |
| CCC(N=N)N/C=C\O | 16.8 ± 0.7 |
| CC[C@H]1NN[C@H]2[C@@H](O)N12 | 20.4 ± 0.6 |

| isomer | energy |
|---|---|
| C[C@]1(N)SC[C@@H](S)S1 | 0.0 |
| CSC(C)(N)SC=S | 14.2 ± 0.6 |
| CC(N)(S)SCC=S | 18.5 ± 0.6 |